Substituent effects on [R]CF with 1-methoxybutadiene (addition), computed (gas phase, electronic energies; relative to separate molecules; closed-shell steps only; lowest routes found)

R = aminomethyl: C=C/C=C/OC.NCCF → COC/C=C\CC(F)CN

R,barrier / kcal/mol,reaction energy / kcal/mol
mercapto,58.5 ± 2.1,-17.9 ± 0.6
H,64.0 ± 2.1,-18.2 ± 0.6
bromo,59.3 ± 0.6,-18.9 ± 0.6
chloromethyl,66.1 ± 0.7,-18.3 ± 0.7
aminomethyl,61.7 ± 2.1,-18.2 ± 0.7
cyano,56.6 ± 2.1,-18.2 ± 0.7
methoxy,64.5 ± 2.1,-18.2 ± 0.7